Computed reactant, transition state and product (gas phase, no zero-point energy; ±3 kJ/mol)

CS[C@]12CO[C@@]1(C)C2 → C=C(CC(C)=O)SC

18
reactant, positions in Å
C -1.23 2.02 1.58
S -0.88 0.24 1.63
C -0.39 -0.02 -0.03
C -1.22 -0.61 -1.16
O -0.07 -1.34 -1.67
C 0.74 -0.87 -0.58
C 1.70 -1.83 0.03
C 0.85 0.61 -0.65
H -2.07 2.23 0.93
H -0.35 2.56 1.24
H -1.47 2.32 2.59
H -1.98 -1.30 -0.81
H -1.63 0.08 -1.89
H 1.20 -2.76 0.29
H 2.50 -2.05 -0.67
H 2.13 -1.39 0.93
H 1.52 1.06 0.07
H 0.77 1.10 -1.61

18
transition state, 128 kJ/mol above the reactant
C -1.53 2.24 1.78
S -1.05 0.50 1.56
C -0.61 0.44 -0.12
C -1.26 -0.52 -1.02
O -0.20 -1.64 -1.16
C 0.88 -1.08 -0.68
C 2.01 -1.96 -0.34
C 0.84 0.39 -0.56
H -2.38 2.47 1.14
H -0.70 2.90 1.55
H -1.81 2.36 2.83
H -2.15 -1.01 -0.64
H -1.39 -0.18 -2.05
H 1.75 -3.01 -0.43
H 2.87 -1.73 -0.97
H 2.30 -1.75 0.69
H 1.55 0.76 0.18
H 1.04 0.88 -1.53

18
product, -130 kJ/mol relative to the reactant
C -0.88 1.44 2.08
S -1.62 -0.06 1.39
C -1.20 0.12 -0.32
C -2.17 0.12 -1.24
O 0.27 -2.26 -0.61
C 0.91 -1.24 -0.56
C 2.41 -1.24 -0.41
C 0.26 0.13 -0.68
H -1.30 2.33 1.61
H 0.20 1.44 1.99
H -1.14 1.44 3.14
H -3.21 0.09 -0.95
H -1.93 0.12 -2.30
H 2.80 -2.24 -0.55
H 2.86 -0.55 -1.13
H 2.66 -0.88 0.59
H 0.82 0.84 -0.08
H 0.38 0.45 -1.72

Changing bonds at start, saddle and product (Å; atoms numbered as listed): C3–C6 1.52, 2.20, 2.52; C4–O5 1.45, 1.55, 3.46


C=NSNC(C=O)SC → C/N=[S+]\N/C(=C\[O-])SC ([1,5] hydrogen shift)

17
reactant, positions in Å
C 1.75 0.25 2.48
N 2.45 0.03 1.44
S 1.94 0.46 -0.10
N 0.41 1.11 0.07
C -0.74 0.35 -0.28
C -1.99 1.19 -0.11
O -1.95 2.39 0.00
S -0.86 -0.25 -2.02
C -0.29 -1.95 -1.81
H 0.78 0.74 2.45
H 2.16 -0.06 3.43
H 0.32 2.10 -0.11
H -0.83 -0.55 0.34
H -2.94 0.63 -0.12
H -0.34 -2.41 -2.80
H 0.73 -1.97 -1.45
H -0.94 -2.50 -1.14

17
transition state, 146 kJ/mol above the reactant
C 0.90 -0.08 1.47
N 1.98 -0.14 0.64
S 2.03 1.02 -0.50
N 0.45 1.59 -0.66
C -0.57 0.65 -0.54
C -1.79 1.21 0.05
O -1.78 2.27 0.67
S -0.70 -0.61 -1.77
C -0.03 -2.09 -0.99
H 0.62 0.90 1.87
H 0.86 -0.90 2.18
H 0.22 2.47 -0.18
H -0.10 -0.12 0.68
H -2.70 0.61 -0.06
H -0.18 -2.88 -1.72
H 1.03 -1.99 -0.77
H -0.59 -2.35 -0.09

17
product, 109 kJ/mol relative to the reactant
C 1.93 -0.30 1.01
N 2.44 -0.02 -0.31
S 2.11 1.39 -0.92
N 0.42 1.71 -0.71
C -0.50 0.73 -0.56
C -1.65 1.07 0.25
O -1.71 2.13 0.86
S -0.27 -0.73 -1.46
C -1.38 -1.86 -0.61
H 2.18 0.50 1.72
H 2.36 -1.24 1.35
H 0.15 2.56 -0.23
H 0.83 -0.40 1.02
H -2.48 0.36 0.27
H -1.15 -2.84 -1.01
H -1.19 -1.86 0.46
H -2.43 -1.64 -0.81

Bond lengths, start to saddle to product (Å; atoms in order): C5–H13 1.09, 1.52, 2.36; C1–H13 3.45, 1.28, 1.10


C=NN=C=C(Cl)CC → C#N.CCC(Cl)C#N (loss of hydrogen cyanide)

15
reactant, positions in Å
C 2.62 -0.84 2.65
N 2.02 -0.64 1.54
N 0.98 0.33 1.71
C 0.38 0.61 0.67
C -0.36 0.98 -0.35
Cl 0.16 2.34 -1.29
C -1.60 0.27 -0.80
C -1.45 -0.38 -2.17
H 2.33 -0.31 3.56
H 3.42 -1.55 2.66
H -1.84 -0.48 -0.05
H -2.42 0.99 -0.81
H -0.67 -1.13 -2.15
H -2.39 -0.85 -2.46
H -1.19 0.36 -2.92

15
transition state, 84 kJ/mol above the reactant
C 2.17 -0.71 0.72
N 2.58 -0.10 1.71
N 1.27 1.60 1.94
C 0.57 1.47 0.99
C -0.07 1.02 -0.12
Cl 0.35 1.75 -1.63
C -1.37 0.27 -0.07
C -1.43 -0.90 -1.04
H 1.27 -0.35 0.12
H 2.65 -1.62 0.36
H -1.50 -0.08 0.96
H -2.18 0.97 -0.28
H -0.66 -1.64 -0.81
H -2.40 -1.39 -0.99
H -1.27 -0.56 -2.07

15
product, -189 kJ/mol relative to the reactant
C 3.08 -2.25 0.00
N 2.18 -1.57 0.26
N 0.12 3.06 1.90
C 0.10 2.22 1.11
C 0.03 1.13 0.14
Cl 0.37 1.80 -1.49
C -1.33 0.44 0.19
C -1.40 -0.77 -0.73
H 0.82 0.42 0.35
H 3.90 -2.87 -0.24
H -1.49 0.13 1.23
H -2.10 1.17 -0.05
H -0.62 -1.49 -0.49
H -2.37 -1.26 -0.63
H -1.28 -0.47 -1.77

Bond lengths, start to saddle to product (Å; atoms in order): C1–H9 1.09, 1.14, 3.51; N2–N3 1.43, 2.16, 5.33; C5–H9 4.92, 1.93, 1.09